Calculated start, saddle point and product (electronic energies, gas phase; from a machine-learned potential, ±0.03 eV)

C=C(C=S)OC(=C)CC → C=C=CSCC(=O)CC ([3,3] sigmatropic shift)

19
reactant, positions in Å
C 1.380 -1.492 -1.977
C 0.246 -1.246 -1.300
C -0.980 -0.929 -2.022
S -2.455 -0.756 -1.376
O 0.219 -1.432 0.051
C -0.108 -0.367 0.884
C -0.674 -0.663 2.050
C 0.335 0.983 0.417
C 0.056 2.102 1.408
H 1.386 -1.445 -3.055
H 2.284 -1.767 -1.454
H -0.834 -0.826 -3.095
H -0.939 -1.682 2.279
H -0.872 0.108 2.774
H -0.155 1.211 -0.533
H 1.405 0.930 0.199
H -1.012 2.195 1.598
H 0.558 1.921 2.356
H 0.412 3.052 1.013

19
transition state, 1.31 eV above the reactant
C 1.722 -2.217 0.733
C 1.723 -0.910 0.577
C 2.058 0.326 1.118
S 0.782 1.367 1.407
O 1.038 -0.516 -0.968
C 0.004 0.251 -0.834
C 0.221 1.628 -0.708
C -1.314 -0.409 -0.549
C -2.484 0.527 -0.299
H 2.096 -2.636 1.655
H 1.358 -2.870 -0.043
H 3.039 0.734 0.895
H 1.156 2.024 -1.074
H -0.618 2.309 -0.673
H -1.151 -1.059 0.316
H -1.523 -1.074 -1.390
H -2.663 1.178 -1.155
H -3.393 -0.044 -0.123
H -2.306 1.151 0.576

19
product, -0.13 eV relative to the reactant
C 1.720 -2.273 1.286
C 1.896 -0.981 1.219
C 2.049 0.315 1.134
S 0.654 1.404 1.205
O 0.647 -0.194 -2.085
C -0.047 0.287 -1.214
C 0.349 1.602 -0.573
C -1.287 -0.416 -0.711
C -2.469 0.502 -0.423
H 1.721 -2.787 2.237
H 1.575 -2.852 0.384
H 3.031 0.757 1.016
H 1.234 1.989 -1.072
H -0.459 2.330 -0.645
H -1.000 -0.941 0.204
H -1.540 -1.171 -1.454
H -2.743 1.084 -1.304
H -3.336 -0.088 -0.134
H -2.252 1.190 0.392

Bond lengths, start to saddle to product (Å; atoms in order): C2–O5 1.36, 1.73, 3.62; S4–C7 3.86, 2.20, 1.82


BN(C)C(C)/C=N/C=N/N → CC1CN(/C=N/N)BN1C

23
reactant, positions in Å
B -1.936 -0.709 1.825
N -1.121 0.350 1.449
C -0.239 1.013 2.400
C -0.971 0.868 0.101
C -2.135 0.545 -0.831
C 0.299 0.409 -0.568
N 1.057 -0.483 -0.074
C 2.134 -0.919 -0.859
N 2.020 -1.095 -2.116
N 3.117 -1.650 -2.760
H -1.922 -1.044 2.969
H -2.634 -1.250 1.029
H 0.803 0.873 2.119
H -0.455 2.084 2.429
H -0.400 0.594 3.388
H -0.906 1.961 0.175
H -1.999 1.076 -1.772
H -3.075 0.860 -0.384
H -2.187 -0.520 -1.041
H 0.518 0.866 -1.538
H 3.039 -1.169 -0.307
H 3.079 -1.389 -3.732
H 4.002 -1.362 -2.357

23
transition state, 1.56 eV above the reactant
B -0.485 -0.733 0.876
N -1.170 0.550 1.201
C -0.676 1.359 2.300
C -1.009 1.134 -0.141
C -2.321 1.288 -0.879
C -0.100 0.070 -0.739
N 0.914 -0.235 0.080
C 1.844 -1.185 -0.358
N 2.098 -1.357 -1.594
N 3.035 -2.336 -1.906
H -0.224 -1.688 1.542
H -1.158 -1.175 -0.131
H 0.389 1.604 2.210
H -1.238 2.292 2.369
H -0.823 0.813 3.231
H -0.458 2.079 -0.119
H -2.163 1.634 -1.901
H -2.947 2.010 -0.358
H -2.849 0.336 -0.899
H -0.146 -0.294 -1.762
H 2.356 -1.722 0.439
H 3.512 -2.056 -2.748
H 3.711 -2.481 -1.163

23
product, -2.07 eV relative to the reactant
B 0.290 -0.416 1.301
N -0.565 0.694 1.241
C -1.114 1.466 2.323
C -0.601 1.250 -0.114
C -2.000 1.601 -0.588
C 0.053 0.159 -0.980
N 0.730 -0.711 -0.025
C 1.481 -1.766 -0.471
N 1.657 -1.981 -1.717
N 2.412 -3.133 -2.020
H 0.602 -1.012 2.279
H -0.699 -0.411 -1.534
H -0.683 2.471 2.349
H -2.197 1.567 2.239
H -0.890 0.972 3.265
H 0.015 2.158 -0.131
H -1.969 1.921 -1.629
H -2.431 2.412 -0.002
H -2.650 0.729 -0.513
H 0.755 0.564 -1.708
H 1.909 -2.394 0.311
H 2.793 -2.993 -2.944
H 3.194 -3.239 -1.380

Changing bonds at start, saddle and product (Å; atoms numbered as listed): B1–H12 1.19, 1.29, 3.00; B1–N7 3.55, 1.68, 1.43; C6–H12 3.73, 1.74, 1.09